Calculated reactions, lowest barriers found (gas phase, electronic energies; closed-shell steps only; machine-learned potential)

reaction, barrier, reaction energy (kcal/mol)
CCc1cncs1>>C[C@H]1[C@@H]2N=CS[C@H]12  81.7 ± 2.1  23.9 ± 0.5
CCc1cncs1>>C/C=C1\C=NCS1  94.9 ± 0.5  16.8 ± 0.5
CCc1cncs1>>C/C=C1/C=NCS1  95.4 ± 0.5  14.3 ± 0.5
CCc1cncs1>>CCC=C=NC=S  96.8 ± 0.5  45.1 ± 0.5